Calculated relative energies of isomers, kJ/mol (electronic energies, gas phase; best shapes found; ±3 kJ/mol)

isomer,energy
C=C1CCC(N)C1=C=C=S,0
C=C(CC)C(=C=C=S)C=N,55
C=C(C=C=C=S)CCC=N,58
CC(=C=C=C=S)CCC=N,83
C=C1CCC2NC(S)=C=C12,85
NC1CCC2=C1C#CSC2,109